Lowest calculated barriers found (electronic energies, gas phase; products apart; closed-shell steps only; machine-learned potential)

# CCSC(C)(CCO)NC

| product | barrier (kcal/mol) | reaction energy (kcal/mol) | kind |
|---|---|---|---|
| C=CC(C)(NC)SCC.O | 69 ± 1 | 13 ± 1 | loss of water |
| CCO.CCS/C(C)=N/C | 91 ± 2 | 11 ± 1 | loss of ethanol |